Calculated reactions and barriers (gas phase, no zero-point energy; reactants and products apart; closed-shell steps only; machine-learned potential)

reactant: O/[N:4]=C\[CH2:3][O:2][NH2:1]
product: O[NH:4]C=[CH2:3].[NH:1]=[O:2]
bonds: broken N1–H5, O2–C3; formed N4–H5
barrier: 2.38 ± 0.02 eV
reaction energy: +1.53 ± 0.02 eV

reactant: O/N=C\[CH2:3][O:2][NH2:1]
product: O/N=C\[CH:3]=[O:2].[NH3:1]
bonds: broken N1–O2, C3–H4; formed N1–H4
barrier: 2.72 ± 0.02 eV
reaction energy: -1.34 ± 0.02 eV

reactant: NO[CH2:1]/C=N\[OH:2]
product: NO/[CH:1]=C/[N-][OH2+:2]
bonds: broken C1–H3; formed O2–H3
barrier: 2.96 ± 0.02 eV
reaction energy: +2.86 ± 0.02 eV

reactant: NOC/[CH:1]=[N:2]\[OH:3]
product: NOC[C:1](=[NH:2])[OH:3]
bonds: broken C1–H4, N2–O3; formed C1–O3, N2–H4
barrier: 3.88 ± 0.02 eV
reaction energy: -1.80 ± 0.02 eV

reactant: N1=C([NH2:1])N2N3[C-]1[S+]23.ON1C[CH:3]=[CH:2]1
product: ON1C[CH:3]([NH:1]C2=N[C-]3N4N2[S+]34)[CH2:2]1
bonds: broken N1–H4; formed N1–C3, H4–C2
barrier: 2.70 ± 0.09 eV
reaction energy: -1.05 ± 0.09 eV

reactant: SC1=C[O:1][N:2]=[CH:3][CH2:4]1
product: SC(C=[O:1])=[CH2:4].[N:2]#[CH:3]
bonds: broken O1–N2, C3–C4
barrier: 0.86 ± 0.02 eV
reaction energy: -0.77 ± 0.02 eV

reactant: SC1=C[O:1][N:2]=C[CH2:3]1
product: S/C(C=[O:1])=[CH:3]/C=[NH:2]
bonds: broken O1–N2, C3–H4; formed N2–H4
barrier: 2.44 ± 0.02 eV
reaction energy: -1.13 ± 0.02 eV

reactant: C1=NO[CH:2]=C([SH:1])C1
product: C1=NO[CH2:2]C(=[S:1])C1
bonds: broken S1–H3; formed C2–H3
barrier: 2.57 ± 0.02 eV
reaction energy: +0.11 ± 0.02 eV